Retro-[4+2] cycloaddition, calculated barrier (gas phase, no zero-point energy; closed-shell steps only; ±0.6 kcal/mol)

(barrier; kcal/mol)
CCC1(C)OC=NCC1=N | C=NC=O.CCC(C)=C=N | 65.2
CC1OC=CN(C)O1 | C/N=C/C=O.CC=O | 19.0
CC1=C=NCOC1(C)C | C=NC#CC.CC(C)=O | 29.9
CC1=C=CON(C)C1 | C=NC.CC#CC=O | 12.7
CC1=C=CCN(C)C1(F)C=O | C/N=C(/F)C=O.C=CC#CC | 25.4
FCC1=CCOCO1 | C=CC(=O)CF.C=O | 35.4
FCC1=NCC=CC1 | C=CC=C.N#CCF | 53.8
OC1=NCCCC1F | C=C.C=N/C(O)=C\F | 76.8
N[C@H]1CC=C(CS)O[C@H]1Br | C=CC(=O)CS.N/C=C\Br | 57.9
CCC1=C(N)OCSC1 | C=C(CC)C(N)=O.C=S | 28.6
CC1=CO[C@H](N=N)O[C@H]1C | C/C=C(\C)C=O.N=NC=O | 37.9
COC1(C)CC=CN(O)C1 | C=C(C)OC.C=C/C=N/O | 58.2